Lowest calculated barriers found (gas phase, no zero-point energy; products apart; closed-shell steps only; machine-learned potential, ±0.5 kcal/mol)

NP(N)C[SiH](O)S
1. N.N=PC[SiH](O)S; Ea = 46 kcal/mol, ΔE 30 kcal/mol
2. NP(N)C[SiH]([O-])[SH2+]; Ea = 54 kcal/mol, ΔE 48 kcal/mol
3. CP(N)[NH2+][SiH](O)[S-]; Ea = 54 kcal/mol, ΔE -4 kcal/mol
4. CP(N)N.O[SiH]=S; Ea = 56 kcal/mol, ΔE 24 kcal/mol

* * *

CCc1c(C)noc(=O)c1F
1. CCC1=C(F)C(=O)O/C1=N/C; Ea = 73 kcal/mol, ΔE -20 kcal/mol
2. C/C=C1/C(C)=NOC(O)=C1F; Ea = 103 kcal/mol, ΔE 22 kcal/mol